Substituent effects on [R]COC(=O)OC with silane, computed (gas phase, electronic energies; reactants and products apart; closed-shell steps only; lowest routes found; from a machine-learned potential, ±0.6 kcal/mol)

R = methyl: CCOC(=O)OC.[SiH4] → CC.COC(=O)O[SiH3]

| R | barrier (kcal/mol) | reaction energy (kcal/mol) |
|---|---|---|
| dimethylphosphino | 72 | -40 |
| trifluoromethyl | 79 | -44 |
| carbamoyl | 72 | -39 |
| silyl | 70 | -45 |
| H | 75 | -42 |
| fluoro | 78 | -32 |
| methoxy | 58 | -32 |
| methyl | 72 | -37 |